Lowest calculated barriers found (electronic energies, gas phase; reactants and products apart; ±3 kJ/mol)

reaction, barrier, reaction energy (kJ/mol)
C=C(O)C(C)N.NCC(F)=S>>C[C@H](N)C(=O)C[C@](F)(S)CN  66  -113
C=C(O)C(C)N.NCC(F)=S>>C[C@H](N)C(=O)CS[C@H](F)CN  116  -91
C=C(O)C(C)N.NCC(F)=S>>C=C(OC(=S)CN)C(C)N.F  141  3
C=C(O)C(C)N.NCC(F)=S>>C[C@H](N)[C@H](O)CS/C(F)=C/N  150  -57
C=C(O)C(C)N.NCC(F)=S>>C=C(O[C@](F)(S)CN)[C@@H](C)N  163  -31